Easiest calculated reactions found for C#CCOC, by partner (gas phase, no zero-point energy; reactants and products apart; closed-shell steps only; from a machine-learned potential)

| partner | products | barrier (kcal/mol) | reaction energy (kcal/mol) |
|---|---|---|---|
| ozone | COCC1=COOO1 | 7.0 ± 0.4 | -63.9 ± 0.3 |
| nitrone | COCC1=CON(C)C1 | 13.5 ± 0.6 | -47.2 ± 0.6 |
| borane | BCOCC#C.[H][H] | 18.6 ± 0.4 | 2.4 ± 0.4 |
| isoprene | COCC1=CCC(C)=CC1 | 24.7 ± 0.4 | -61.8 ± 0.4 |
| vinyl alcohol | C=C(CC=O)COC | 25.1 ± 0.3 | -47.2 ± 0.3 |
| furan | COCC1=C[C@@H]2C=C[C@H]1O2 | 26.2 ± 0.4 | -13.6 ± 0.4 |
| imidazole | COCC1=C[C@@H]2N=C[C@H]1N2 | 28.9 ± 0.7 | -7.8 ± 0.7 |
| boron trifluoride | COC/C(=C/F)B(F)F | 34.6 ± 0.6 | 2.4 ± 0.6 |
| methanethiol | C=C(COC)SC | 43.4 ± 0.5 | -38.9 ± 0.5 |
| ethanol | C=C(COC)OCC | 45.3 ± 0.3 | -36.0 ± 0.3 |
| hydroxylamine | C=C(COC)ON | 46.8 ± 0.5 | -33.0 ± 0.5 |
| silane | COC/C=C/[SiH3] | 51.9 ± 0.4 | -45.0 ± 0.4 |
| hydrogen sulfide | C=C(S)COC | 52.2 ± 0.4 | -37.5 ± 0.4 |